Computed activation energies (gas phase, no zero-point energy; machine-learned potential, ±3 kJ/mol)

**COC/C=C(C)/C(S)=C\N**

| product | barrier (kJ/mol) | kind |
|---|---|---|
| COCC/C(C)=C1\SC1N | 165 |  |
| COC[C@H]1C(C)=C(S)[C@H]1N | 185 | ring closure (ring of 4) |
| COC/C=C(\C)[C@H]1S[C@H]1N | 190 |  |
| COC/C=C(\C)C(S)C=N | 278 | [1,3] hydrogen shift |